Computed reactions and their energies (gas phase, no zero-point energy; products apart; closed-shell steps only; from a machine-learned potential, ±3 kJ/mol)

**CC1=CC(PO)OC1**

| product | reaction energy (kJ/mol) |
|---|---|
| CC1C=COC1.O=P | 115 |
| C[C@@H]1CO[C@@H]2[C@H]1P2O | 13 |
| Cc1ccoc1.OP | 46 |
| C/C(=C/C=P/O)CO | 12 |
| C/C(=C/C=P\O)CO | 7 |
| C=C(C)C(C=O)PO | 3 |
| C[C@@]12CO[C@@H](C1)PO2 | -7 |

**CNOC1(C)CBNO1**

| product | reaction energy (kJ/mol) |
|---|---|
| C=N.CC1(O)CBNO1 | -76 |
| CNO/C(C)=C/BNO | 48 |
| C=C1CBNO1.CNO | 104 |
| C=BN.CNOC(C)=O | -38 |

**CC(=O)C(C=O)CNS**

| product | reaction energy (kJ/mol) |
|---|---|
| CC(=O)C1C[NH+]([S-])C1O | 50 |
| C[C@@]1(O)SNC[C@@H]1C=O | -29 |
| C=NS.CC(=O)/C=C/O | 94 |
| C=C=O.O/C=C/CNS | 150 |
| CC(=O)/C(=C/O)CNS | 4 |
| CC=O.O=C=CCNS | 119 |